Computed reactions and their energies (gas phase, no zero-point energy; products apart; closed-shell steps only; machine-learned potential)

reaction, reaction energy (kcal/mol)
CC#CC(F)CC(=O)O -> C=C(O)OC(C)=C=CF | 39.5 ± 0.6
CC#CC(F)CC(=O)O -> C/C=C1/OC(=O)CC1F | -19.7 ± 0.6
CC#CC(F)CC(=O)O -> CC#CC(F)C=C(O)O | 24.2 ± 0.6
CC#CC(F)CC(=O)O -> C=C=C=CCC(=O)O.F | 21.9 ± 0.6
CC#CC(F)CC(=O)O -> CC#CC(C)F.O=C=O | -6.5 ± 0.6
CC#CC(F)CC(=O)O -> CC1=CC(F)CC(=O)O1 | -23.6 ± 0.6
CC#CC(F)CC(=O)O -> CC#CC(F)C=C=O.O | 38.3 ± 0.6
CC#CC(F)CC(=O)O -> CC1=C=C(F)CC(O)O1 | 36.0 ± 0.6
O=C(P)[C@@](O)(CO)S[C@@H]1CO1 -> O=C(CO)[C@](O)(P)S[C@@H]1CO1 | 2.1 ± 0.8
O=C(P)[C@@](O)(CO)S[C@@H]1CO1 -> O=C(P)C(=O)CO.OCC=S | 3.7 ± 0.8
O=C(P)[C@@](O)(CO)S[C@@H]1CO1 -> C=O.O/C(P)=C(/O)SC1CO1 | 31.4 ± 0.8
O=C(P)[C@@](O)(CO)S[C@@H]1CO1 -> [O-]C(=P)C(O)(CO)/[S+]=C/CO | 18.2 ± 0.8
O=C(P)[C@@](O)(CO)S[C@@H]1CO1 -> OC[C@@](O)(S[C@@H]1CO1)C(O)=P | 8.9 ± 0.8
O=C(P)[C@@](O)(CO)S[C@@H]1CO1 -> [O-][C@@H]1P[OH+]C[C@@]1(O)S[C@@H]1CO1 | 46.4 ± 0.8
O=C(P)[C@@](O)(CO)S[C@@H]1CO1 -> O=C(P)C(=O)CO.SC1CO1 | 19.3 ± 0.8
O=C(P)[C@@](O)(CO)S[C@@H]1CO1 -> O=CCSC(O)(CO)C(=O)P | -19.9 ± 0.8
C=CC(=C=S)CS -> S=C1CC=C1CS | 0.0 ± 0.5
C=CC(=C=S)CS -> C=CC1(C=S)CS1 | -2.3 ± 0.5
C=CC(=C=S)CS -> C=CC#CS.C=S | 41.5 ± 0.5
C=CC(=C=S)CS -> C/C=C1/CSC1=S | -17.1 ± 0.5
C=CC(=C=S)CS -> C=CC(C#[S+])C[S-] | 44.9 ± 2.1
C=CC(=C=S)CS -> S=C=C1CCSC1 | -14.5 ± 0.5
CC(=O)CCC(=O)O/N=C/B(O)O -> CC(=O)CCC(=O)O.N#CB(O)O | -37.1 ± 0.9
CC(=O)CCC(=O)O/N=C/B(O)O -> C=C1CCC(O)(O/N=C/B(O)O)O1 | 14.0 ± 0.9
CC(=O)CCC(=O)O/N=C/B(O)O -> C/C(O)=C/CC(=O)O/N=C/B(O)O | 10.4 ± 0.9
CC(=O)CCC(=O)O/N=C/B(O)O -> C=C(O)CCC(=O)O/N=C/B(O)O | 13.2 ± 0.9
O=C(O)/C=N/OC(=O)CB(O)O -> N#CC(=O)O.O=C(O)CB(O)O | -31.0 ± 0.9
O=C(O)/C=N/OC(=O)CB(O)O -> O=C=CB(O)O.O=NCC(=O)O | 36.0 ± 0.9
O=C(O)/C=N/OC(=O)CB(O)O -> C=NOC(=O)CB(O)O.O=C=O | -11.2 ± 0.8
C=CCC(N)(O)OC -> C=CCC(N)=O.CO | -1.1 ± 0.6
C=CCC(N)(O)OC -> C=CCC(=O)OC.N | -4.3 ± 0.6
C=CCC(N)(O)OC -> C=CCC(=N)OC.O | 6.2 ± 0.6
C=CCC(N)(O)OC -> C=C/C=C(\N)OC.O | 13.2 ± 0.6
C=CCC(N)(O)OC -> C=CCC(=N)O.CO | 10.0 ± 0.6
C=CCC(N)(O)OC -> CO[C@@]1(N)C[C@@H](C)O1 | 3.6 ± 0.6
C=CCC(N)(O)OC -> COC1(N)CCCO1 | -8.7 ± 0.6